C/C=C/[N+](=O)[O-] with 5 partners: lowest computed barriers found (gas phase, no zero-point energy; reactants and products apart)

| partner | products | barrier (kJ/mol) | reaction energy (kJ/mol) |
|---|---|---|---|
| hydrogen chloride | CC(Cl)/C=[N+](/[O-])O | 63 ± 2 | -16 ± 2 |
| hydrogen sulfide | CC(S)/C=[N+](/[O-])O | 102 ± 2 | -27 ± 2 |
| trimethylphosphine | C/C=C/N=O.CP(C)(C)=O | 128 ± 9 | -184 ± 3 |
| phosphine | C/C=C/N(O)OP | 151 ± 9 | -34 ± 2 |
| silane | C/C=C/N(O)O[SiH3] | 157 ± 2 | -125 ± 2 |